Computed reactant, transition state and product (electronic energies, gas phase; ±0.7 kcal/mol)

CCC/C(O)=C(/C)N → C=C.C=C(O)C(C)N (loss of ethylene)

Start (Å)
C 0.80 1.05 1.88
C 1.41 1.49 0.56
C 0.47 1.26 -0.63
C 0.19 -0.19 -0.88
O 1.26 -0.92 -1.38
C -0.95 -0.84 -0.60
C -1.16 -2.28 -0.91
N -2.07 -0.19 -0.04
H 1.49 1.18 2.70
H -0.10 1.63 2.10
H 0.52 -0.01 1.83
H 1.67 2.55 0.60
H 2.34 0.94 0.38
H 0.91 1.69 -1.53
H -0.47 1.79 -0.47
H 1.69 -0.40 -2.06
H -2.09 -2.41 -1.47
H -0.33 -2.69 -1.48
H -1.25 -2.86 0.02
H -2.65 -0.84 0.48
H -1.83 0.59 0.56

Saddle point (Å), 62 kcal/mol above the start
C 0.79 0.55 1.62
C 1.17 1.60 0.77
C 0.36 1.29 -1.21
C 0.17 -0.08 -1.18
O 1.20 -0.92 -1.54
C -0.75 -0.65 -0.26
C -0.94 -2.14 -0.23
N -1.97 0.08 -0.04
H 1.54 -0.17 1.92
H 0.03 0.74 2.37
H 0.04 -0.32 0.76
H 0.70 2.56 0.87
H 2.19 1.63 0.41
H 1.16 1.70 -1.81
H -0.51 1.93 -1.13
H 1.87 -0.40 -1.97
H -1.64 -2.45 -1.00
H -0.00 -2.66 -0.37
H -1.36 -2.44 0.74
H -2.47 -0.34 0.74
H -1.78 1.04 0.22

Product (Å), 24 kcal/mol from the start
C 0.86 1.29 2.68
C 0.94 2.05 1.59
C 0.14 0.86 -1.99
C 0.43 -0.20 -1.25
O 1.62 -0.86 -1.29
C -0.49 -0.86 -0.26
C -0.99 -2.19 -0.81
N -1.62 0.00 0.04
H 1.34 0.32 2.73
H 0.31 1.61 3.55
H 0.13 -1.07 0.63
H 0.46 3.02 1.54
H 1.49 1.72 0.72
H 0.85 1.27 -2.69
H -0.84 1.32 -1.91
H 2.16 -0.47 -1.99
H -1.61 -2.01 -1.69
H -0.16 -2.83 -1.08
H -1.59 -2.71 -0.06
H -2.29 -0.51 0.61
H -1.32 0.80 0.59

Changing bonds at start, saddle and product (Å; atoms numbered as listed): C1-H11 1.09, 1.43, 3.21; C2-C3 1.53, 2.17, 3.86; C6-H11 2.96, 1.34, 1.10


N#C/C=C/c1ccncc1.[C-]#N → C#N.N#C/[C-]=C/c1ccncc1 (hydrogen transfer between molecules)

Start (Å)
C 0.85 -0.57 1.05
C 1.30 0.60 1.53
C 2.20 0.59 2.64
N 2.93 0.57 3.54
C -0.07 -0.72 -0.08
C -0.57 0.37 -0.80
C -1.43 0.12 -1.86
N -1.84 -1.10 -2.24
C -1.36 -2.13 -1.54
C -0.49 -1.99 -0.47
H 1.17 -1.50 1.52
H 1.02 1.57 1.11
H -0.29 1.39 -0.55
H -1.83 0.95 -2.43
H -1.69 -3.11 -1.85
H -0.13 -2.87 0.06
C 0.37 3.46 0.20
N 0.11 4.55 -0.15

Saddle point (Å), 15 kcal/mol above the start
C 0.82 -0.57 1.01
C 1.26 0.63 1.47
C 2.15 0.58 2.58
N 2.88 0.66 3.49
C -0.10 -0.73 -0.11
C -0.61 0.34 -0.85
C -1.47 0.09 -1.91
N -1.87 -1.13 -2.29
C -1.38 -2.15 -1.58
C -0.51 -2.00 -0.51
H 1.13 -1.51 1.47
H 0.93 2.08 1.00
H -0.34 1.36 -0.61
H -1.87 0.92 -2.48
H -1.70 -3.14 -1.89
H -0.15 -2.88 0.02
C 0.67 3.28 0.63
N 0.40 4.35 0.25

Product (Å), 13 kcal/mol from the start
C 0.82 -0.62 1.01
C 1.25 0.59 1.46
C 2.14 0.55 2.57
N 2.87 0.64 3.47
C -0.09 -0.79 -0.11
C -0.61 0.28 -0.86
C -1.47 0.03 -1.91
N -1.87 -1.19 -2.29
C -1.38 -2.21 -1.58
C -0.51 -2.06 -0.51
H 1.13 -1.56 1.47
H 0.91 2.44 0.96
H -0.32 1.29 -0.61
H -1.86 0.86 -2.49
H -1.71 -3.20 -1.88
H -0.16 -2.94 0.02
C 0.69 3.50 0.65
N 0.43 4.58 0.30

Bond lengths, start to saddle to product (Å; atoms in order): C2-H12 1.10, 1.56, 1.95; H12-C17 2.19, 1.28, 1.13